Isomers, calculated energies in eV (gas phase, electronic energies; best shapes found)

| isomer | energy |
|---|---|
| CC(C)(C)N(N)/C(Br)=C/Cl | 0.00 |
| CC(C)(C)[N+](=N)[C-](Br)CCl | 0.68 ± 0.03 |
| CC(C)(C)[NH+](N)/C(Br)=[C-]/Cl | 2.08 ± 0.03 |

| isomer | energy |
|---|---|
| C=CC(C#C[SiH2]Cl)=C(C)C | 0.00 |
| C=CC1=C(C)C/C1=C/[SiH2]Cl | 0.11 ± 0.03 |
| C=CC(=C=C[SiH2]Cl)C(=C)C | 0.39 ± 0.03 |
| C=CC(C1=C[SiH]1Cl)=C(C)C | 0.43 ± 0.03 |

| isomer | energy |
|---|---|
| C[C@H]1C(=O)[C@@H](C)[C@@H]1F | 0.00 |
| CCC(F)C(C)=C=O | 0.11 ± 0.02 |
| C/C=C(O)/C(C)=C/F | 0.29 ± 0.02 |
| CC1=C(O)[C@H](C)[C@H]1F | 0.47 ± 0.02 |

| isomer | energy |
|---|---|
| CCC1=C(C#N)CN(C)C1 | 0.00 |
| C=N/C=C1/CN(C)CC1=C | 1.18 ± 0.03 |
| C=C1CN(C)CC1=C=NC | 1.49 ± 0.03 |
| CC1=C(C2=NC2)CN(C)C1 | 1.62 ± 0.03 |
| C=N[C]C1=C(C)CN(C)C1 | 2.25 ± 0.03 |
| C=C1C[N+](=C)C/C1=C/[N-]C | 2.95 ± 0.09 |

| isomer | energy |
|---|---|
| CC(C)CC(F)C=O | 0.00 |
| C[C@H]1CO[C@H](CF)C1 | 0.05 ± 0.02 |
| CC(C)CO/C=C/F | 0.90 ± 0.02 |

| isomer | energy |
|---|---|
| N/C(=C\S)C(=O)Cl | 0.00 |
| N/C(=C\Cl)C(=O)S | 0.07 ± 0.02 |
| N/C(C=O)=C(\S)Cl | 0.54 ± 0.02 |
| NC1=C(O)SC1Cl | 1.07 ± 0.02 |
| NC(=C=O)C(S)Cl | 1.13 ± 0.02 |